Calculated relative energies of isomers, kJ/mol (gas phase, electronic energies; best shapes found; machine-learned potential)

C[C@@H]1C[C@](O)(C(=O)Cl)SN1  0
CC(C)NSC(=O)C(=O)Cl  21 ± 3
CC(CC(=O)C(=O)Cl)NS  53 ± 3
CC(/C=C(\O)C(=O)Cl)NS  60 ± 3

---

CC#CC1(O)CC=CO1  0
CC#C/C(O)=C\C=C/O  20 ± 2
CC#CC(O)/C=C\C=O  39 ± 2
CC1=C=C(O)C=CC1O  78 ± 2

---

FCN1CCOC1  0
C=CN(CO)CF  8 ± 2
C=NCCOCF  42 ± 2
C=NCOCCF  57 ± 2
FC[NH+]1C[CH-]OC1  333 ± 2

---

C=C/C(F)=N\C(C)=O  0
CC1N=C(F)C=CO1  7 ± 2
CC1=NC(F)=CCO1  11 ± 2
C=C1N=C(F)CCO1  23 ± 2
C[C@@]12N=C(F)C[C@@H]1O2  49 ± 2
C[C@@]12N[C@]1(F)C=CO2  100 ± 2

---

CNC1CNC=CS1  0
C=NC1CNCCS1  18 ± 2
C=NC(=S)CNCC  62 ± 2
C/N=C/CNCC=S  89 ± 2
[CH2-][N+]1=CSCCNC1  160 ± 2
C=NCCS/C=[NH+]/[CH2-]  196 ± 2

---

CC(=O)CCC(C)=O  0
CC(=O)/C=C/C(C)O  68 ± 1
C=C(O)/C=C/C(C)O  109 ± 1
CC(O)=C=CC(C)O  173 ± 1